Loss of hydrogen bromide, calculated reaction energy and barrier (gas phase, no zero-point energy; products apart; machine-learned potential, ±2 kJ/mol)

reaction energy, barrier in kJ/mol
C[C@@H](N)C[C@@H](C)Br | Br.C/C=C/C(C)N | 93 | 210
C[C@@](Cl)(Br)[Si@@](C)(O)S | Br.C=C(Cl)[Si](C)(O)S | 78 | 214
NC(N)(OCO)C(=S)Br | Br.NC1(N)OCOC1=S | -16 | 126
C=C1C[C@@H](C)C[C@@H]1Br | Br.C=C1C=CC(C)C1 | 71 | 195
CC(C)(Br)C(O)C=N | Br.CC(C)=C(O)C=N | 60 | 216
C=C[C@@H]1CCC[C@H]1Br | Br.C=CC1C=CCC1 | 85 | 214